Computed reactions and their energies (electronic energies, gas phase; products apart; closed-shell steps only; ±0.4 kcal/mol)

OC(Cc1ccccc1)[CH:1]([OH:2])[OH:3]>>OC(Cc1ccccc1)[CH:1]=[O:3].[OH2:2]
broken C1-O2, O3-H4; formed O2-H4
ΔE = 13.7 kcal/mol

O[CH:1]([CH:2](O)Cc1ccccc1)[OH:3]>>O/[CH:1]=[C:2](\O)Cc1ccccc1.[OH2:3]
broken C1-O3, C2-H4; formed O3-H4
ΔE = 19.5 kcal/mol

OC(O)[CH:1]([OH:2])[CH2:3]c1ccccc1>>OC(O)[CH:1]=[O:2].c1ccc([CH3:3])cc1
broken C1-C3, O2-H4; formed C3-H4
ΔE = 20.8 kcal/mol


O=C(O)C[C@@H](O)[C@@H:1]([OH:2])[CH2:3]C=[CH2:4]>>C(=[CH2:3])[CH3:4].O=C(O)CC(O)[CH:1]=[O:2]
broken C1-C3, O2-H5; formed C4-H5
ΔE = 16.2 kcal/mol

O=C(O)C[C@H]([C@@H](O)C[CH:2]=[CH2:3])[OH:1]>>O=C(O)C[C@@H]1[C@@H](O)C[C@H:2]([CH3:3])[O:1]1
broken O1-H4; formed O1-C2, C3-H4
ΔE = -9.0 kcal/mol

C=CC[C@H](O)[C@H:1]([OH:2])[CH2:3]C(=O)O>>C=CCC(O)/[CH:1]=[CH:3]/C(=O)O.[OH2:2]
broken C1-O2, C3-H4; formed O2-H4
ΔE = 14.1 kcal/mol

C=CC[C@H](O)[C@H](O)[CH2:1]C(O)=[O:2]>>C=CC[C@H](O)[C@H](O)[CH:1]=C(O)[OH:2]
broken C1-H3; formed O2-H3
ΔE = 25.4 kcal/mol

C=CC[C@H](O)[C@H](O)[CH2:1][C:2](=O)[OH:3]>>C=CC[C@H](O)[C@H](O)[CH3:1].O=[C:2]=[O:3]
broken C1-C2, O3-H4; formed C1-H4
ΔE = -3.6 kcal/mol


COC[C@@H:1]([OH:2])[C@H:3](O)CC(C)C>>COC/[CH:1]=[C:3](/O)CC(C)C.[OH2:2]
broken C1-O2, C3-H4; formed O2-H4
ΔE = 12.6 kcal/mol

CC(C)C[C@@H](O)[C@H](O)[CH2:1][O:2][CH3:3]>>CC(C)C[C@@H](O)[C@H](O)[CH:1]=[O:2].[CH4:3]
broken C1-H4, O2-C3; formed C3-H4
ΔE = -0.2 kcal/mol

COC[C@@H:1](O)[C@@H:2](CC(C)C)[OH:3]>>CC(C)C[CH:2]=[O:3].COC[CH2:1]O
broken C1-C2, O3-H4; formed C1-H4
ΔE = 18.4 kcal/mol

C[CH:3](C)C[C@@H](O)[C@H](O)C[O:1][CH3:2]>>C[C:3](C)(C[C@@H](O)[C@H](O)C[OH:1])[CH3:2]
broken O1-C2, C3-H4; formed O1-H4, C2-C3
ΔE = -9.0 kcal/mol